COC(C)=O with 8 partners: lowest computed barriers found (electronic energies, gas phase; reactants and products apart; closed-shell steps only; from a machine-learned potential)

| partner | products | barrier (kcal/mol) | reaction energy (kcal/mol) |
|---|---|---|---|
| methylenetrimethylphosphorane | COP(C)(C)(C)CC(C)=O | 11.4 ± 0.7 | -8.9 ± 0.7 |
| N,N-dimethylvinylamine | C=C(OC)OC(C)N(C)C | 36.3 ± 0.7 | 12.7 ± 0.7 |
| trimethylamine | CO.[CH2-][N+](C)(C)C(C)=O | 61.0 ± 0.6 | 69.3 ± 0.6 |
| hydroxyborane | COC(C)OBO | 13.9 ± 0.5 | -36.0 ± 0.5 |
| cyclopentadiene | CO[C@]1(C)O[C@@H]2C=C[C@H]1C2 | 36.9 ± 0.4 | 9.7 ± 0.4 |
| 1,3-butadiene | COC1(C)CC=CCO1 | 41.5 ± 0.4 | -6.6 ± 0.4 |
| phosphine | COC(C)(O)P | 54.3 ± 0.4 | 7.1 ± 0.4 |
| water | COC(C)(O)O | 42.7 ± 0.3 | 4.3 ± 0.2 |